Computed barriers for different R in [R]CSSC (electronic energies, gas phase; closed-shell steps only; lowest routes found)

R = isopropyl: CSSCC(C)C → CC(C)CSCS

barrier, kcal/mol
CSSCC(C)C → CC(C)CSCS: 91 ± 2
CSSCCC(=O)O → O=C(O)CCSCS: 91 ± 2
CSSCN → NCSCS: 91 ± 2
CSSCC(F)(F)F → FC(F)(F)CSCS: 92 ± 1
CSSCCCO → OCCCSCS: 92 ± 2
CSSCOC(F)(F)F → FC(F)(F)OCSCS: 94 ± 1